Loss of methane, calculated (gas phase, electronic energies; products apart, ions in contact; closed-shell steps only)

(barrier, reaction energy; eV)
- CN([C@@H](N)S)[Si@@H](C)O → C.CN([SiH]=O)C(N)S: 2.94 ± 0.02, 1.56 ± 0.02
- CC(O)(CN[SiH3])NCN → C.NCNC(=O)CN[SiH3]: 3.42 ± 0.03, -0.21 ± 0.03
- C[C@@H](CN)N[C@@H](C)CO → C.CC(CO)/N=C/CN: 3.75 ± 0.09, 0.60 ± 0.03
- CC(=O)NC(C#N)Cc1ccccc1 → C.N#CC(Cc1ccccc1)N=C=O: 3.77 ± 0.04, 0.80 ± 0.04
- COC(=O)C(C#N)CNC(C)=O → C.COC(=O)C(C#N)CN=C=O: 3.83 ± 0.04, 0.81 ± 0.04
- COCC(C#N)C(=O)O → C.N#CC(C=O)C(=O)O: 3.85 ± 0.09, 0.18 ± 0.03
- CO[C@@H](C)[C@@H](C)C(N)=O → C.CC(C)(C=O)C(N)=O: 4.00 ± 0.03, 0.04 ± 0.03
- COCC(C#N)CCC(C)=O → C.COCC(C#N)CC=C=O: 4.06 ± 0.03, 1.22 ± 0.03
- CC(=O)NCOS(=O)(=O)[O-] → C.O=C=NCOS(=O)(=O)[O-]: 4.07 ± 0.03, 0.74 ± 0.03
- C/C=C\NC(C)(C)CO → C.C/C=C\N=C(\C)CO: 4.44 ± 0.03, 0.76 ± 0.03